Isomers by computed energy, kJ/mol (gas phase, electronic energies; best shapes found; ±3 kJ/mol)

| isomer | energy |
|---|---|
| C=C1NCOCC1CC | 0 |
| CC/C(C)=C1/COCN1 | 7 |
| C=C1N[C@@H](O)[C@]1(C)CC | 16 |
| C=C(CC)C(=C)NCO | 26 |

| isomer | energy |
|---|---|
| CC/C=C1\NC(=N)CC1=N | 0 |
| CC/C=C(\N)C(=N)CC#N | 28 |
| CCC1C(=N)CC(=N)C1=N | 28 |
| N#CC/C(N)=C(\N)C1CC1 | 91 |
| C=C=NC(CC)C(N)=C=N | 225 |

| isomer | energy |
|---|---|
| CB[C@H]([SiH3])[C@H](C)CC | 0 |
| CC[C@@H](C)B[C@H](C)[SiH3] | 16 |
| CCC(C)CB(C)[SiH3] | 26 |
| B[C@@](C)([SiH3])[C@H](C)CC | 64 |
| CC[C@@H](C)[C@H](C)B[SiH3] | 81 |

| isomer | energy |
|---|---|
| CC(=N)NC(O)CO | 0 |
| C[C@@]1(N)N[C@H](O)CO1 | 12 |
| C/C(N)=N\C(O)CO | 19 |
| CC(=N)OCC(N)O | 25 |